Calculated reactions and barriers (gas phase, no zero-point energy; products apart)

reactant: C/C=C(\C)[C@@:1]([C@@H]1C=N1)([OH:2])[SH:3]
product: C/C=C(\C)[C:1](C1C=N1)=[S:3].[OH2:2]
bonds: broken C1-O2, S3-H4; formed O2-H4
barrier: 176 ± 3 kJ/mol
reaction energy: 23 ± 3 kJ/mol

reactant: C/C=[C:1](\C)[C@:2](O)([C@@H]1C=N1)[SH:3]
product: C/C=[CH:1]\C.O[C:2](C1C=N1)=[S:3]
bonds: broken C1-C2, S3-H4; formed C1-H4
barrier: 303 ± 3 kJ/mol
reaction energy: 34 ± 3 kJ/mol


reactant: CC(C)C(=O)[N:1](C)[SH:2]
product: CC(C)C(=O)[NH+:1](C)[S-:2]
bonds: broken S2-H3; formed N1-H3
barrier: 193 ± 2 kJ/mol
reaction energy: 80 ± 2 kJ/mol

reactant: CC(C)C(=[O:1])[N:2](S)[CH3:3]
product: CC(C)/C([O:1][CH3:3])=[N:2]\S
bonds: broken N2-C3; formed O1-C3
barrier: 279 ± 2 kJ/mol
reaction energy: 58 ± 2 kJ/mol

reactant: CN(S)C([CH:1](C)C)=[O:2]
product: CN(S)C(=[C:1](C)C)[OH:2]
bonds: broken C1-H3; formed O2-H3
barrier: 300 ± 2 kJ/mol
reaction energy: 99 ± 2 kJ/mol

reactant: C[CH:1](C)[C:2](=O)[N:3](C)S
product: C[C:1](C)=[C:2]=O.C[NH:3]S
bonds: broken C1-H4, C2-N3; formed N3-H4
barrier: 316 ± 2 kJ/mol
reaction energy: 168 ± 2 kJ/mol

reactant: CC(C)[C:1](=O)[N:2](C)[SH:3]
product: CC(C)[CH:1]=O.C[N:2]=[S:3]
bonds: broken C1-N2, S3-H4; formed C1-H4
barrier: 346 ± 2 kJ/mol
reaction energy: 203 ± 9 kJ/mol

reactant: CC([CH3:1])[C:2](N(C)S)=[O:3]
product: C[C@H]1[CH2:1][C@@:2]1(N(C)S)[OH:3]
bonds: broken C1-H4; formed C1-C2, O3-H4
barrier: 357 ± 2 kJ/mol
reaction energy: 138 ± 2 kJ/mol


reactant: C[C@H](C#N)O[C@@H:1]([NH2:2])[Cl:3]
product: CC(C#N)O[CH:1]=[NH:2].[ClH:3]
bonds: broken C1-Cl3, N2-H4; formed Cl3-H4
barrier: 81 ± 2 kJ/mol
reaction energy: 33 ± 2 kJ/mol

reactant: C[C@H](C#N)[O:1][C@H:2](Cl)[NH2:3]
product: CC(C#N)[OH:1].Cl[CH:2]=[NH:3]
bonds: broken O1-C2, N3-H4; formed O1-H4
barrier: 226 ± 2 kJ/mol
reaction energy: 64 ± 2 kJ/mol

reactant: C[C@H:1](C#[N:2])[O:3][C@@H:4](N)Cl
product: C[CH:1]=C=[NH:2].N[C:4](Cl)=[O:3]
bonds: broken C1-O3, C4-H5; formed N2-H5
barrier: 254 ± 2 kJ/mol
reaction energy: 45 ± 2 kJ/mol

reactant: C[C@@H](O[C@H](Cl)[NH2:3])[C:1]#[N:2]
product: C[C@H]1O[C@H](Cl)[NH:3][C:1]1=[NH:2]
bonds: broken N3-H4; formed C1-N3, N2-H4
barrier: 282 ± 2 kJ/mol
reaction energy: -41 ± 2 kJ/mol

reactant: N#C[C@@H:2]([CH3:1])[O:3][C@@H](N)Cl
product: N#C[CH:2]=[CH2:1].NC(Cl)[OH:3]
bonds: broken C1-H4, C2-O3; formed O3-H4
barrier: 297 ± 2 kJ/mol
reaction energy: 56 ± 2 kJ/mol


reactant: C=C[C:2](C[PH2:3])=[C:1]=C
product: C=C[C:2]1([CH:1]=C)C[PH:3]1
bonds: broken P3-H4; formed C1-H4, C2-P3
barrier: 143 ± 2 kJ/mol
reaction energy: -51 ± 2 kJ/mol

reactant: C=[C:1]=C(C=[CH2:2])C[PH2:3]
product: C=[C:1]1/C(=C/[CH3:2])C[PH:3]1
bonds: broken P3-H4; formed C1-P3, C2-H4
barrier: 187 ± 9 kJ/mol
reaction energy: -70 ± 2 kJ/mol

reactant: PCC(=C=[CH2:1])C=[CH2:2]
product: PC/C(C#[CH:1])=C/[CH3:2]
bonds: broken C1-H3; formed C2-H3
barrier: 206 ± 2 kJ/mol
reaction energy: -5 ± 2 kJ/mol

reactant: C=C=C(C[PH2:3])[CH:1]=[CH2:2]
product: C=C=C1C[PH:3][CH2:2][CH2:1]1
bonds: broken P3-H4; formed C1-H4, C2-P3
barrier: 231 ± 2 kJ/mol
reaction energy: -78 ± 2 kJ/mol


reactant: C[C:1]1([O:2][CH2:3][Cl:4])CCN1
product: C[C:1]1([Cl:4])CCN1.[O:2]=[CH2:3]
bonds: broken C1-O2, C3-Cl4; formed C1-Cl4
barrier: 127 ± 2 kJ/mol
reaction energy: 64 ± 2 kJ/mol

reactant: C[C:1]1(OCCl)[CH2:2][CH2:3][NH:4]1
product: C[C:1](OCCl)=[CH2:2].[CH2:3]=[NH:4]
bonds: broken C1-N4, C2-C3
barrier: 260 ± 9 kJ/mol
reaction energy: 91 ± 2 kJ/mol


reactant: BN1[CH2:1][CH:2]1N=[O:3]
product: BN1[CH2:1][O:3]N=[CH:2]1
bonds: broken C1-C2; formed C1-O3
barrier: 136 ± 9 kJ/mol
reaction energy: -177 ± 2 kJ/mol

reactant: BN1C[CH:1]1N=[O:2]
product: BN1C/[C:1]1=N\[OH:2]
bonds: broken C1-H3; formed O2-H3
barrier: 268 ± 2 kJ/mol
reaction energy: -15 ± 2 kJ/mol